[1,6] hydrogen shift, calculated barrier and reaction energy (gas phase, no zero-point energy; closed-shell steps only; from a machine-learned potential)

(barrier, reaction energy; kcal/mol)
C/C(=C/P)N(N)C=N>>C/C(=C/[PH-])N(N)C=[NH2+]  25 ± 1  15 ± 1
N/C=C/N/N=C\O>>NC/C=[NH+]/N=C\[O-]  39 ± 1  -4 ± 1
CCOC(=C=NC)C=O>>C=N[C]/C(=C\O)OCC  49 ± 1  21 ± 1
C/N=C(/CC(N)=O)S(C)(=O)=O>>C=NC(CC(=[NH2+])O)=S(C)(=O)[O-]  59 ± 1  39 ± 1
C/N=C(\CCl)C[N+](=O)[O-]>>C=[N+]=C(CCl)CN([O-])O  66 ± 1  45 ± 2
C/N=C/C[N+](=O)[O-]>>C=[N+]=CCN([O-])O  66 ± 1  49 ± 2